Calculated start, saddle point and product (electronic energies, gas phase; ±3 kJ/mol)

CN1CCOCC12CO2 → CN1CCOCC(=O)C1

20
reactant, positions in Å
C -1.726 0.036 1.059
N -0.663 0.263 0.097
C 0.208 1.370 0.461
C 1.007 1.795 -0.766
O 1.381 0.685 -1.572
C 1.458 -0.504 -0.826
C 0.112 -0.882 -0.238
C -0.487 -2.178 -0.519
O 0.234 -1.961 0.714
H -1.349 -0.247 2.047
H -2.309 0.952 1.148
H -2.391 -0.748 0.710
H -0.409 2.206 0.790
H 0.871 1.110 1.297
H 1.899 2.350 -0.459
H 0.397 2.433 -1.404
H 1.808 -1.285 -1.495
H 2.175 -0.415 -0.003
H -1.552 -2.327 -0.400
H -0.001 -2.846 -1.220

20
transition state, 226 kJ/mol above the reactant
C -1.530 -0.010 1.447
N -0.499 0.099 0.435
C 0.280 1.317 0.389
C 0.930 1.473 -0.972
O 1.604 0.302 -1.413
C 1.560 -0.792 -0.507
C 0.147 -1.163 -0.070
C -0.806 -1.344 -1.152
O 0.063 -2.223 0.711
H -1.123 0.249 2.428
H -2.357 0.662 1.222
H -1.863 -1.043 1.488
H -0.370 2.174 0.573
H 1.035 1.296 1.182
H 1.644 2.300 -0.939
H 0.159 1.710 -1.707
H 1.988 -1.642 -1.033
H 2.157 -0.607 0.390
H -1.800 -1.631 -0.842
H -0.557 -1.321 -2.209

20
product, -79 kJ/mol relative to the reactant
C -1.844 0.101 1.208
N -1.130 0.258 -0.053
C -0.016 1.180 0.146
C 0.901 1.333 -1.052
O 1.539 0.139 -1.496
C 1.840 -0.783 -0.479
C 0.595 -1.489 0.050
C -0.714 -1.052 -0.582
O 0.672 -2.294 0.950
H -1.227 -0.362 1.991
H -2.164 1.081 1.558
H -2.727 -0.514 1.051
H -0.431 2.167 0.357
H 0.579 0.905 1.033
H 1.664 2.076 -0.793
H 0.339 1.699 -1.909
H 2.490 -1.537 -0.919
H 2.372 -0.332 0.365
H -1.482 -1.784 -0.345
H -0.595 -0.983 -1.661

Changing bonds at start, saddle and product (Å; atoms numbered as listed): N2–C7 1.42, 1.51, 2.46; C8–O9 1.45, 2.24, 2.41; N2–C8 2.52, 2.17, 1.47